Calculated reaction energies (gas phase, electronic energies; reactants and products apart)

CCCC(=O)C(=N)S
1. CCCC(=O)C(N)=S; energy change -47 ± 2 kJ/mol  ([1,3] hydrogen shift)
2. CCCC1(O)SC1=N; energy change +72 ± 2 kJ/mol
3. CC/C=C(/O)C(=N)S; energy change +63 ± 2 kJ/mol  ([1,3] hydrogen shift)

C=C=C(Cl)CF.N[C@H]1S[C@@H]1O
1. C=C(O[C@H]1S[C@@H]1N)[C@@H](Cl)CF; energy change -136 ± 3 kJ/mol  (addition)
2. C/C(O[C@H]1S[C@@H]1N)=C(/Cl)CF; energy change -128 ± 3 kJ/mol  (addition)
3. C=C[C@](Cl)(CF)O[C@H]1S[C@@H]1N; energy change -121 ± 3 kJ/mol  (addition)

CO[C@H](S)[C@H](Cl)C=N
1. COC=S.N/C=C/Cl; energy change +55 ± 2 kJ/mol
2. CO.N=CC(Cl)C=S; energy change +82 ± 2 kJ/mol  (loss of methanol)
3. CO/C=C(\Cl)C=N.S; energy change +67 ± 2 kJ/mol  (loss of hydrogen sulfide)
4. CO/C(S)=C/C=N.Cl; energy change +43 ± 2 kJ/mol  (loss of hydrogen chloride)
5. COC(S)/C(Cl)=C\N; energy change +6 ± 2 kJ/mol  ([1,3] hydrogen shift)
6. COC=S.N=CCCl; energy change +44 ± 2 kJ/mol

C=N/C(C)=C/SCC
1. CCSC1CN=C1C; energy change +7 ± 2 kJ/mol  (ring closure (ring of 4))
2. C=C.C=NC(C)C=S; energy change +124 ± 2 kJ/mol  (loss of ethylene)
3. C=C(/C=[S+]/CC)[N-]C; energy change +199 ± 9 kJ/mol  ([1,4] hydrogen shift)
4. C/N=C(/C)[C@H]1S[C@H]1C; energy change -14 ± 2 kJ/mol